Calculated reactions (gas phase, electronic energies; closed-shell steps only; from a machine-learned potential, ±0.6 kcal/mol)

Start: C[C@@H](CF)[C@@H](C#N)C=O
  C=CCF.N=C=CC=O   activation energy 66.8 kcal/mol
  CC(CF)/C(C#N)=C\O   activation energy 67.3 kcal/mol  ([1,3] hydrogen shift)
  C/C=C/F.N=C=CC=O   activation energy 70.1 kcal/mol
  CC(CF)C(=C=N)C=O   activation energy 81.8 kcal/mol
  C[C@@H](F)C[C@@H](C#N)C=O   activation energy 87.2 kcal/mol


Start: CC[C@@H](Br)[C@@](C)(F)CO
  Br.C/C=C\C(C)(F)CO   activation energy 57.6 kcal/mol  (loss of hydrogen bromide)
  CCC(Br)/C(C)=C/O.F   activation energy 58.0 kcal/mol  (loss of hydrogen fluoride)
  C=C(CO)C(Br)CC.F   activation energy 63.3 kcal/mol  (loss of hydrogen fluoride)
  CC/C(Br)=C(\C)CO.F   activation energy 64.3 kcal/mol  (loss of hydrogen fluoride)
  CC[C@@H](Br)[C@](C)(O)CF   activation energy 75.9 kcal/mol


Start: C[C@@H]1CCC[C@]12C=NCO2
  C=N[C@@H]1CCC[C@@H](C)C1=O   activation energy 60.5 kcal/mol
  C=CCCCC1=CNCO1   activation energy 62.6 kcal/mol
  CCCCCc1cnco1   activation energy 62.8 kcal/mol
  CCCC(C)c1cnco1   activation energy 64.1 kcal/mol
  CC1=C(/C=N\CO)CCC1   activation energy 70.0 kcal/mol
  C[C@@H]1CCC[C@]12[CH-][NH+]=CO2   activation energy 73.1 kcal/mol  ([1,2] hydrogen shift)
  C[C@@H]1CCC[C@]12[C]NCO2   activation energy 77.2 kcal/mol  ([1,2] hydrogen shift)


Start: C[C@@H]1CNS[C@@]1(C)F
  CC1=C(C)SNC1.F   activation energy 49.0 kcal/mol  (loss of hydrogen fluoride)
  C=C1SNCC1C.F   activation energy 55.2 kcal/mol  (loss of hydrogen fluoride)
  C=C(C)C(C)(F)SN   activation energy 77.0 kcal/mol
  C[C@@H]1CNSC[C@H]1F   activation energy 101.6 kcal/mol